Computed barriers for different R in [R][SiH2]Cl with acetic acid (addition) (gas phase, electronic energies; relative to separate molecules; lowest routes found; machine-learned potential, ±0.6 kcal/mol)

R = acetyl: CC(=O)O.CC(=O)[SiH2]Cl → CC(=O)[Si@@H](Cl)O[C@H](C)O

R,barrier / kcal/mol,reaction energy / kcal/mol
carbamoyl,18.1,-32.2
difluoromethyl,25.7,-31.6
trifluoromethyl,26.8,-30.1
chloro,28.9,-30.5
cyano,29.4,-29.8
acetyl,31.8,-28.5